Isomers by computed energy, kJ/mol (gas phase, no zero-point energy; best shapes found; ±3 kJ/mol)

CCCNC(=O)C(N)CC(C)=O  0
CCC/N=C1\O[C@@](C)(O)C[C@@H]1N  61
CCCN/C(O)=C(/N)CC(C)=O  106
CCC[NH2+]/C([O-])=C(/N)CC(C)=O  166

C=C(C)C(C)N=[N+]=[N-]  0
C/C=C(\C)CN=[N+]=[N-]  5
C[C@@H]1N=NN2C[C@]12C  33
C=C(C)/C(C)=N\N=N  49

CNC(=O)C(N)O  0
C/N=C(/O)C(N)O  82
CN/C(O)=C(/N)O  118
CN[C@@]1(O)N[C@H]1O  175

CC[C@@]1(C)O[C@@H](O)C1=N  0
CC/C(C)=C(/C=O)NO  125
C=C(CC)/C(=C\O)NO  163

CSO/C(SC)=C(/F)C(F)=S  0
CSO/C(SC)=C1\SC1(F)F  32
CSOC(=C=C(F)SF)SC  131

CCC1(NC)C=CCCC1  0
CCC/C=C\C(CC)=N/C  46
CCC/C=C\C(CC)=N\C  51
C=CCCC/C(CC)=N\C  58